Calculated reactions, lowest barriers found (gas phase, electronic energies; reactants and products apart; closed-shell steps only)

# C=NCC1CN1

| product | barrier (kcal/mol) | reaction energy (kcal/mol) | kind |
|---|---|---|---|
| C=CNCN=C | 57.0 ± 0.4 | -9.6 ± 0.4 |  |
| C=N/C=C\CN | 63.8 ± 0.4 | -12.8 ± 0.4 |  |
| C=N/C=C/CN | 63.8 ± 0.4 | -12.9 ± 0.4 |  |
| C=NC/C=N/C | 67.0 ± 0.4 | -10.7 ± 0.4 |  |
| C1NCN2CC12 | 67.5 ± 2.1 | -11.9 ± 0.4 |  |
| C1NC[C@@H]2N[C@H]12 | 97.6 ± 0.5 | -9.4 ± 0.4 |  |

# C/C=C(\C)C(C)CCCN

| product | barrier (kcal/mol) | reaction energy (kcal/mol) | kind |
|---|---|---|---|
| C=CCC(C)/C(C)=C/C.N | 75.7 ± 0.7 | 14.2 ± 0.7 | loss of ammonia |
| C/C=C(\C)C(C)C.C=CN | 95.5 ± 2.1 | 18.3 ± 0.7 |  |
| C/C=C(\C)C(C)CC.C=N | 106.0 ± 0.7 | 21.0 ± 0.7 |  |

# CSC1=CC(O)OCC1

| product | barrier (kcal/mol) | reaction energy (kcal/mol) | kind |
|---|---|---|---|
| CS/C(=C/C=O)CCO | 47.7 ± 0.6 | 4.9 ± 0.6 |  |
| C=C(/C=C/O)SC.C=O | 49.1 ± 0.6 | 35.1 ± 0.6 | retro-[4+2] cycloaddition |
| C=C(CCOC=O)SC | 69.7 ± 2.1 | -3.2 ± 0.6 |  |
| CS[C@H]1CCO[C@@H]2O[C@@H]21 | 74.5 ± 0.6 | 15.1 ± 0.6 |  |

# CC(N)NS.N=CC1COC1

| product | barrier (kcal/mol) | reaction energy (kcal/mol) | kind |
|---|---|---|---|
| C[C@H](NS)N[C@@H](N)C1COC1 | 45.0 ± 0.8 | -16.5 ± 0.8 | addition |
| C1COC1.CC(N)N(S)C=N | 83.7 ± 0.8 | -4.2 ± 0.8 |  |
| N=C[C@H](CO)CC[C@H](N)NS | 89.8 ± 2.2 | -31.8 ± 0.8 |  |
| C1COC1.CC(N)NSC=N | 90.4 ± 0.8 | -2.3 ± 0.8 |  |

# C=C(F)[C@](N)(S)[C@H]1CN1

| product | barrier (kcal/mol) | reaction energy (kcal/mol) | kind |
|---|---|---|---|
| C=C(F)[C@]([NH3+])([S-])[C@H]1CN1 | 29.9 ± 0.6 | 14.0 ± 0.6 | [1,3] hydrogen shift |
| C=C(F)C(=N)C1CN1.S | 37.0 ± 0.6 | 9.0 ± 0.6 | loss of hydrogen sulfide |
| C=C(F)C(N)(S)/C=[NH+]/[CH2-] | 46.8 ± 0.6 | 18.5 ± 0.6 | ring opening |
| NC1([S-])C(F)C[NH+]2CC21 | 55.0 ± 0.7 | 8.8 ± 0.7 |  |
| C=C(F)C(N)(S)/C=N/C | 67.7 ± 0.6 | -13.6 ± 0.6 |  |
| C#C[C@](N)(S)[C@H]1CN1.F | 71.1 ± 0.6 | 27.7 ± 0.6 | loss of hydrogen fluoride |
| C[C@]1(F)N[C@@]1(S)[C@H]1CN1 | 74.8 ± 0.7 | 2.5 ± 0.6 |  |

# C=C=C(C)P(Br)/C(C)=C\S

| product | barrier (kcal/mol) | reaction energy (kcal/mol) | kind |
|---|---|---|---|
| CC#CCC(S)/C(C)=P/Br | 27.1 ± 0.7 | 2.6 ± 0.7 | [3,3] sigmatropic shift |
| C=C1[C@H](C)P(Br)[C@@]1(C)C=S | 45.4 ± 0.8 | -14.8 ± 0.7 |  |

# COC1=NC(C)C=C1Cl

| product | barrier (kcal/mol) | reaction energy (kcal/mol) | kind |
|---|---|---|---|
| COC1=C(Cl)CC(C)=N1 | 33.7 ± 0.6 | 6.8 ± 0.6 | [1,5] hydrogen shift |
| COc1[nH]c(C)cc1Cl | 43.2 ± 0.6 | 2.1 ± 0.6 | [1,5] hydrogen shift |
| COC1=C(Cl)C(C)C=N1 | 47.9 ± 0.6 | 11.4 ± 0.6 | [1,5] shift of a group |
| COc1c(Cl)ccn1C | 63.6 ± 0.6 | 6.2 ± 0.6 | [1,5] shift of a group |
| C=C/C=C(/Cl)C(=N)OC | 79.3 ± 0.6 | 15.3 ± 0.6 |  |

# C=CNCC(=C)CCN=C

| product | barrier (kcal/mol) | reaction energy (kcal/mol) | kind |
|---|---|---|---|
| C=NCCC(=C)CCC=N | 35.7 ± 0.7 | -6.5 ± 0.7 | [3,3] sigmatropic shift |
| C=CNCC1=CCNCC1 | 56.0 ± 0.7 | -17.7 ± 0.7 |  |
| C=NC[C@H]1C(=C)CN[C@H]1C | 64.3 ± 2.1 | -13.4 ± 0.7 |  |
| C=CNC[C@]1(C)C[C@@H]1N=C | 78.0 ± 2.1 | 1.4 ± 0.7 |  |
| C=NCC1CCNCC1=C | 102.0 ± 0.9 | -15.4 ± 0.7 |  |